Loss of acetaldehyde, calculated barrier and reaction energy (gas phase, electronic energies; products apart; closed-shell steps only; from a machine-learned potential)

barrier, reaction energy in kJ/mol
CC(=O)C1(C)OCCO1>>CC(=O)C(C)=O.CC=O  330 ± 2  25 ± 2
CC1(C#N)OCCO1>>CC(=O)C#N.CC=O  340 ± 2  37 ± 2
CC1(c2ccncc2)OCCO1>>CC(=O)c1ccncc1.CC=O  343 ± 4  23 ± 4
C=CC1(C)OCCO1>>C=CC(C)=O.CC=O  340 ± 1  16 ± 1
C=COCC(F)CC>>C=C(F)CC.CC=O  224 ± 2  18 ± 2
CP(C)C1(C)OCCO1>>CC(=O)P(C)C.CC=O  335 ± 3  16 ± 3
CC1(F)OCCO1>>CC(=O)F.CC=O  310 ± 2  17 ± 2
CC(=O)CC1(C)OCCO1>>CC(=O)CC(C)=O.CC=O  341 ± 2  23 ± 2
CC1(CC(=O)O)OCCO1>>CC(=O)CC(=O)O.CC=O  346 ± 2  25 ± 2
C#CCC1(C)OCCO1>>C#CCC(C)=O.CC=O  348 ± 2  28 ± 2